Easiest reactions found, calculated (gas phase, electronic energies; reactants and products apart; closed-shell steps only)

Reactions of PCC1C=NO1

| product | reaction energy (kcal/mol) | barrier (kcal/mol) | kind |
|---|---|---|---|
| O=N/C=C/CP | -0.3 ± 0.4 | 34.2 ± 0.4 | ring opening |
| C#N.O=CCP | -37.7 ± 0.4 | 38.4 ± 2.0 | retro-[2+2] cycloaddition |
| O=N/C=C\CP | 0.5 ± 2.0 | 39.4 ± 0.5 | ring opening |
| C1=CON1.C=P | 40.9 ± 0.4 | 54.9 ± 0.5 |  |
| C=C/C=N\OP | -16.6 ± 0.4 | 58.6 ± 0.5 |  |
| O/N=C\C=C/P | -13.1 ± 0.4 | 60.6 ± 0.5 |  |
| O/N=C\C=C\P | -14.2 ± 0.4 | 61.3 ± 0.5 |  |


Reactions of CC1CP1CCl

| product | reaction energy (kcal/mol) | barrier (kcal/mol) | kind |
|---|---|---|---|
| CC1CP(Cl)C1 | -22.3 ± 0.4 | 49.9 ± 0.5 |  |
| C=PCC(C)Cl | 1.2 ± 0.4 | 60.3 ± 0.4 |  |
| C=PC(C)CCl | 3.4 ± 0.4 | 64.4 ± 0.4 |  |
| CC(C)=PCCl | 1.4 ± 0.4 | 64.7 ± 0.5 |  |
| CCC/P=C/Cl | 4.6 ± 0.4 | 65.3 ± 2.0 |  |
| CC(C)/P=C/Cl | 4.3 ± 0.4 | 66.2 ± 2.0 |  |
| CC(C)/P=C\Cl | 2.7 ± 0.4 | 71.4 ± 2.0 |  |


Reactions of CN(C)C(O)(F)C(=O)F

| product | reaction energy (kcal/mol) | barrier (kcal/mol) | kind |
|---|---|---|---|
| CNC.O=C(F)C(=O)F | 16.1 ± 0.6 | 34.4 ± 0.6 | loss of dimethylamine |
| CN(C)C(=O)F.F.[C-]#[O+] | -4.2 ± 0.6 | 37.2 ± 0.6 |  |
| CN(C)[C@]1(F)O[C@@]1(O)F | 25.4 ± 0.6 | 55.9 ± 0.6 |  |
| C=NC.O/C(F)=C(\O)F | 52.9 ± 0.6 | 70.6 ± 0.6 |  |


Reactions of CN1CNSC1(C)F

| product | reaction energy (kcal/mol) | barrier (kcal/mol) | kind |
|---|---|---|---|
| C=C(F)N(C)CNS | 19.7 ± 0.6 | 59.7 ± 0.6 |  |
| C=C(F)SNCNC | 22.9 ± 0.6 | 72.3 ± 0.6 |  |


Reactions of C1C2=P13OC23.C=C(CC)CS

| product | reaction energy (kcal/mol) | barrier (kcal/mol) | kind |
|---|---|---|---|
| CC/C(=C/S)C[C@H]1OP2C[C@@H]12 | -68.9 ± 0.8 | 22.2 ± 0.8 |  |


Reactions of C=C(C)C1C/C(=N/C)N(C)C1

| product | reaction energy (kcal/mol) | barrier (kcal/mol) | kind |
|---|---|---|---|
| C.C=NC1=NCC(C(=C)C)C1 | 11.8 ± 0.8 | 75.7 ± 0.8 | loss of methane |


Reactions of C/N=C1\C(=C=S)C1N(C)SN

| product | reaction energy (kcal/mol) | barrier (kcal/mol) | kind |
|---|---|---|---|
| C=NC1=C(C=S)C1N(C)SN | 6.1 ± 0.8 | 47.0 ± 0.8 | [1,5] hydrogen shift |


Reactions of C=C/C(C)=C(\S)CNO[SiH2]C

| product | reaction energy (kcal/mol) | barrier (kcal/mol) | kind |
|---|---|---|---|
| C/C=C(/C)C(=S)CNO[SiH2]C | -0.7 ± 0.8 | 27.8 ± 0.8 | [1,5] hydrogen shift |
| C/C=C(\C)C(=S)CNO[SiH2]C | -3.1 ± 0.8 | 52.0 ± 0.8 | [1,5] hydrogen shift |
| C=C/C(C)=C(\S)CN[SiH](C)O | -68.7 ± 0.8 | 55.2 ± 0.8 |  |
| C=C/C(C)=C(\S)N=C.C[SiH2]O | -20.1 ± 0.8 | 60.7 ± 0.8 |  |
| C=CC(C)C(=S)CNO[SiH2]C | 2.0 ± 0.8 | 64.1 ± 0.8 | [1,3] hydrogen shift |
| C/C=C(/C)C1(S)CN1O[SiH2]C | 12.2 ± 0.8 | 69.9 ± 0.8 |  |
| C=C/C(C)=C(\S)CN=O.C[SiH3] | 56.9 ± 0.8 | 87.9 ± 0.8 |  |


Reactions of C#CNOC#C

| product | reaction energy (kcal/mol) | barrier (kcal/mol) | kind |
|---|---|---|---|
| N=C=CC=C=O | -95.5 ± 0.4 | 3.1 ± 0.4 | [3,3] sigmatropic shift |


Reactions of CC1(N)CSCO1

| product | reaction energy (kcal/mol) | barrier (kcal/mol) | kind |
|---|---|---|---|
| CC(=N)CSCO | 8.1 ± 0.5 | 53.8 ± 0.5 |  |
| CC1([NH3+])[CH-]SCO1 | 56.7 ± 0.5 | 66.7 ± 0.5 | [1,3] hydrogen shift |
| C=C1CSCO1.N | 22.7 ± 0.5 | 76.1 ± 0.5 | loss of ammonia |
| [CH2-][SH+]COC(C)=N | 65.6 ± 0.5 | 78.1 ± 0.5 |  |
| C.N=C1CSCO1 | 13.7 ± 0.5 | 91.8 ± 2.1 | loss of methane |


Reactions of CC[C@]1(CS)OCC[C@H]1O

| product | reaction energy (kcal/mol) | barrier (kcal/mol) | kind |
|---|---|---|---|
| CC/C(=C/S)C(O)CCO | 10.6 ± 0.7 | 68.1 ± 0.7 |  |
| CCC1(CS)C=CCO1.O | 12.0 ± 0.7 | 69.3 ± 0.7 | loss of water |
| CCOC(C=O)(CC)CS | 11.4 ± 0.7 | 86.5 ± 0.7 |  |
| CCC(CS)OCCC=O | 9.5 ± 0.7 | 88.5 ± 0.7 |  |


Reactions of C=C[C@H](Br)[C@@H](C[C@H](F)S)SN

| product | reaction energy (kcal/mol) | barrier (kcal/mol) | kind |
|---|---|---|---|
| C=C[C@H](Br)[C@@H](CC=S)SN.F | 11.3 ± 0.8 | 47.2 ± 0.8 | loss of hydrogen fluoride |
| F[C@H](S)C[C@H]1SNCC[C@@H]1Br | -14.2 ± 0.8 | 62.4 ± 0.8 |  |
| C=C[C@H](Br)[C@@H](C)SN.FC=S | 18.8 ± 0.8 | 93.1 ± 2.1 |  |